Isomers by computed energy, kcal/mol (gas phase, no zero-point energy; best shapes found; ±0.5 kcal/mol)

N=C1C=CNCC1 < NC1=C=CNCC1 < [NH-]C1=C=C[NH2+]CC1
0.0, 43.1, 72.5